[4+2] cycloaddition: 11 computed examples (electronic energies, gas phase; relative to separate molecules)

(barrier, reaction energy; kcal/mol)
C=CCCCF.C=NC#CCl → FCCCC1CN=C=C(Cl)C1: 21.8 ± 0.8, -31.3 ± 0.8
C/C=C/C(=N)S.CC(=N)[SiH3] → C[C@H]1C=C(S)NN[C@@]1(C)[SiH3]: 35.1 ± 0.7, -6.8 ± 0.7
C#C/C(N)=C/C.C=NC1(S)CS1 → C[C@H]1C(N)=C=CCN1[C@@]1(S)CS1: 27.9 ± 0.9, -12.0 ± 0.8
C=CCCCF.C=NC#CCl → FCCCC1CCN=C=C1Cl: 21.9 ± 0.8, -33.4 ± 0.8
CCC1=NC=CO1.COC(=O)ON1OS1 → CC[C@]12N=C[C@H](O1)[C@@](OC)(ON1OS1)O2: 37.1 ± 1.1, 17.9 ± 1.1
CP(C)C(=O)F.Nc1occc1F → CP(C)[C@]1(F)O[C@]2(N)O[C@H]1C=C2F: 17.4 ± 0.9, 6.5 ± 0.9
C=CC(=N)C#N.N#C[C@H]1C[C@@H]1N → N#CC1=CCC([C@H]2C[C@@H]2N)=NN1: 37.8 ± 0.9, -8.1 ± 0.8
BrC1=NCC1.C=C(N)C=O → NC1=COC2(Br)CCN2C1: 25.4 ± 0.7, -15.9 ± 0.7
C1=NCSN=N1.S=C1CON1 → C1=NN2SCN1C1(CON1)S2: 35.8 ± 0.8, -0.8 ± 0.8
COC1C=C1F.O=C=C=CN=O → CO[C@H]1[C@@H]2ON=CC(=C=O)[C@]12F: 11.8 ± 2.2, -84.6 ± 2.2
C=C1C(=O)C1C.N=C/C=C/ON → C[C@H]1C2=C1O[C@@H](ON)[C@H](C=N)C2: 27.5 ± 0.9, -11.1 ± 0.8